Computed reactions, easiest found (gas phase, electronic energies; relative to separate molecules; products apart, ions in contact; closed-shell steps only; machine-learned potential)

reaction, barrier, reaction energy (kJ/mol)
C=C=C1CCC(SC)C1 -> C=CC(=C)CC(=C)SC | 351 ± 9 | +8 ± 3
CC(C)=C(O)C#CBr -> C=C(C)C(O)=C=CBr | 179 ± 3 | -22 ± 2
CC(C)=C(O)C#CBr -> C=C(C)C(=O)C#CBr.[H][H] | 276 ± 2 | +116 ± 2
CC(C)=C(O)C#CBr -> CC(C)C(=O)C#CBr | 278 ± 2 | -24 ± 2
CC(C)=C(O)C#CBr -> CC(C)=C=C=C(O)Br | 300 ± 2 | +18 ± 2
CC(C)=C(O)C#CBr -> CC(C)=C1O/C1=C/Br | 317 ± 2 | +56 ± 2
C=NC1=C(SC#N)SSC1 -> N#CC/N=C1/CSSC1=S | 120 ± 3 | -47 ± 3
C=NC1=C(SC#N)SSC1 -> N#CSC12CN=C1CSS2 | 166 ± 3 | +30 ± 3
C=NC1=C(SC#N)SSC1 -> C=NC1(C(=S)SC#N)CS1 | 189 ± 9 | +48 ± 3
C=NC1=C(SC#N)SSC1 -> C=N/C(C=S)=C(/S)SC#N | 244 ± 3 | +72 ± 3
C=NC1=C(SC#N)SSC1 -> C=NC(C=S)C(=S)SC#N | 303 ± 9 | +79 ± 3
CS[C@H](C)C[C@H](N)O -> CSC(C)CC=O.N | 172 ± 2 | +43 ± 2
CS[C@H](C)C[C@H](N)O -> CSC(C)/C=C\N.O | 239 ± 2 | +51 ± 2
CS[C@H](C)C[C@H](N)O -> CSC(C)CC=N.O | 249 ± 2 | +58 ± 2
CS[C@H](C)C[C@H](N)O -> C/C=C\C(N)O.CS | 281 ± 2 | +104 ± 2
CS[C@H](C)C[C@H](N)O -> CSC(C)/C=C/O.N | 291 ± 2 | +76 ± 2
CS[C@H](C)C[C@H](N)O -> CSC(C)C.NC=O | 333 ± 2 | -3 ± 2
BrC1NO1 -> O=CNBr | 116 ± 8 | -173 ± 1
BrC1NO1 -> N=COBr | 143 ± 8 | -87 ± 1
CC(C)(C)[SiH]1NCCN1 -> C1CN[SiH]=N1.CC(C)C | 358 ± 3 | +226 ± 3
CC(C)(C)[SiH]1NCCN1 -> CC(C)(C)[SiH2]NCC=N | 373 ± 3 | +134 ± 3
CC(C)(C)[SiH]1NCCN1 -> C=CN[SiH](N)C(C)(C)C | 380 ± 3 | -3 ± 3
CC(C)(C)[SiH]1NCCN1 -> CC(C)(C)[SiH]1N=CCN1.[H][H] | 429 ± 3 | +127 ± 3
CC(C)(C)[SiH]1NCCN1 -> C=N[SiH](NC)C(C)(C)C | 445 ± 3 | +72 ± 3
C=C(O)CN=O.NC1=[S+][BH2-]1 -> [NH2+]=C=[BH-]SCC(O)CN=O | 146 ± 3 | -1 ± 3
C=C(O)CN=O.NC1=[S+][BH2-]1 -> [NH+]#C[BH2-]SCC(O)CN=O | 222 ± 3 | -54 ± 3
C=C1NC1=C.Cc1ncnoc1=O -> C=C1N=C1CC1(C)NC=NOC1=O | 86 ± 4 | -116 ± 4
C=C1NC1=C.Cc1ncnoc1=O -> C=C1[NH+]=C1CN1C=NOC([O-])=C1C | 122 ± 4 | +88 ± 9
C=C1NC1=C.Cc1ncnoc1=O -> CC1=NC=NOC12CC1=C(CO2)N1 | 183 ± 4 | +77 ± 4
C=CNN(C)N.CO/C=C/CP -> COCC(CP)C/C=N/N(C)N | 177 ± 4 | -117 ± 4
FC#C/N=C(/F)[SiH]1CC1 -> FC1=C=NC(F)=[SiH]CC1 | 169 ± 3 | -51 ± 3
CSCC(=[NH2+])C[BH-]1C=C2CC2=C1 -> CSCC(N)CB1C=C2CC2=C1 | 45 ± 4 | -38 ± 4
CSCC(=[NH2+])C[BH-]1C=C2CC2=C1 -> C=C1C/C1=C/BC/C(N)=C\SC | 123 ± 4 | -135 ± 4
C[C@](O)(Br)[C@@H](N)[C@]1(S)CCN1 -> C[C@](O)(Br)[C@@H](N)[C@]1([S-])CC[NH2+]1 | 108 ± 3 | +37 ± 3
C[C@](O)(Br)[C@@H](N)[C@]1(S)CCN1 -> C/C(O)=C/[NH3+].S=C1CCN1.[Br-] | 174 ± 4 | +6 ± 4
C[C@](O)(Br)[C@@H](N)[C@]1(S)CCN1 -> C=C(S)[C@H](N)[C@@](C)(O)Br.C=N | 269 ± 9 | +79 ± 3
C[C@](O)(Br)[C@@H](N)[C@]1(S)CCN1 -> CCNC(=S)[C@H](N)[C@@](C)(O)Br | 283 ± 3 | -126 ± 3
C[C@](O)(Br)[C@@H](N)[C@]1(S)CCN1 -> C.N[C@H](C(=O)Br)[C@]1(S)CCN1 | 372 ± 3 | +36 ± 3